Substituent effects on [R]C1CCCC1=O, calculated (gas phase, no zero-point energy; closed-shell steps only; lowest routes found; ±0.5 kcal/mol)

R = isopropyl: CC(C)C1CCCC1=O → C=CCC(C=O)C(C)C

barrier, reaction energy (kcal/mol)
methoxy: 85, 23
fluoro: 87, 21
dimethylamino: 87, 23
methylthio: 89, 24
ethyl: 89, 25
methyl: 89, 24
isopropyl: 93, 25